Easiest reactions found, calculated (gas phase, no zero-point energy; products apart; closed-shell steps only; from a machine-learned potential)

Reactant: C=CCOC(=O)CC(=C)C
Product: CC1=CC(=O)OCC(C)C1
Barrier: 237 ± 2 kJ/mol
Reaction energy: -73 ± 2 kJ/mol

Reactant: C=CCOC(=O)CC(=C)C
Product: C=C(C)CC(=O)O.C=C=C
Barrier: 274 ± 2 kJ/mol
Reaction energy: 103 ± 2 kJ/mol

Reactant: C=CCOC(=O)CC(=C)C
Product: C=CCOC1(O)CC(=C)C1
Barrier: 308 ± 2 kJ/mol
Reaction energy: 131 ± 2 kJ/mol

Reactant: C=CCOC(=O)CC(=C)C
Product: C=C(C)CC1(O)CC=CO1
Barrier: 319 ± 2 kJ/mol
Reaction energy: 10 ± 2 kJ/mol

Reactant: C=CCOC(=O)CC(=C)C
Product: C=C(C)C=C1OCCCO1
Barrier: 319 ± 2 kJ/mol
Reaction energy: 57 ± 2 kJ/mol

Reactant: C=CCOC(=O)CC(=C)C
Product: C=C(C)C=C=O.C=CCO
Barrier: 326 ± 2 kJ/mol
Reaction energy: 152 ± 2 kJ/mol

Reactant: C=CC(OC(=O)CC(=C)C)c1cccs1
Product: C=C(C)[C@@H]1C(=O)O[C@@H](c2cccs2)[C@H]1C
Barrier: 307 ± 9 kJ/mol
Reaction energy: -82 ± 4 kJ/mol

Reactant: C=CC([SiH3])OC(C)=O
Product: CC(=O)OC/C=C/[SiH3]
Barrier: 178 ± 2 kJ/mol
Reaction energy: -19 ± 2 kJ/mol

Reactant: C=CC([SiH3])OC(C)=O
Product: C=C[C@@H]1O[C@@H](C)O[SiH2]1
Barrier: 210 ± 2 kJ/mol
Reaction energy: -73 ± 2 kJ/mol

Reactant: C=CC([SiH3])OC(C)=O
Product: C=C=C[SiH3].CC(=O)O
Barrier: 248 ± 2 kJ/mol
Reaction energy: 74 ± 2 kJ/mol

Reactant: C=CC([SiH3])OC(C)=O
Product: C=CC=[SiH2].CC(=O)O
Barrier: 258 ± 2 kJ/mol
Reaction energy: 103 ± 2 kJ/mol

Reactant: C=CC([SiH3])OC(C)=O
Product: CC(=O)C/C=C\O[SiH3]
Barrier: 272 ± 2 kJ/mol
Reaction energy: -73 ± 2 kJ/mol

Reactant: C=CC([SiH3])OC(C)=O
Product: C=CC1O[SiH2]1.CC=O
Barrier: 277 ± 2 kJ/mol
Reaction energy: 106 ± 2 kJ/mol

Reactant: C=CC([SiH3])OC(C)=O
Product: C=C1OCCC([SiH3])O1
Barrier: 326 ± 2 kJ/mol
Reaction energy: 78 ± 2 kJ/mol

Reactant: C=C(/C=C/C1CO1)N(C)C
Product: C=C(C/C=C\C=O)N(C)C
Barrier: 218 ± 9 kJ/mol
Reaction energy: -84 ± 3 kJ/mol

Reactant: C=C(/C=C/C1CO1)N(C)C
Product: C=[O+][CH-]/C=C/C(=C)N(C)C
Barrier: 239 ± 9 kJ/mol
Reaction energy: 151 ± 9 kJ/mol

Reactant: C=C(/C=C/C1CO1)N(C)C
Product: C=C(/C=C/C(C)=O)N(C)C
Barrier: 268 ± 9 kJ/mol
Reaction energy: -125 ± 3 kJ/mol

Reactant: C=C(/C=C/C1CO1)N(C)C
Product: C=C(C=C=CCO)N(C)C
Barrier: 314 ± 3 kJ/mol
Reaction energy: 8 ± 3 kJ/mol

Reactant: C=C(/C=C/C1CO1)N(C)C
Product: C/C(=C\[C@H]1[C@H]2O[C@@H]12)N(C)C
Barrier: 346 ± 3 kJ/mol
Reaction energy: 151 ± 3 kJ/mol

Reactant: C=C(/C=C/O)S(C)(=O)=O
Product: CS(=O)(=O)C1=CC(O)C1
Barrier: 170 ± 3 kJ/mol
Reaction energy: 59 ± 3 kJ/mol

Reactant: C=C(/C=C/O)S(C)(=O)=O
Product: CS1(=O)=C2CC2C(O)O1
Barrier: 394 ± 3 kJ/mol
Reaction energy: 212 ± 3 kJ/mol

Reactant: C=C(C#CC)/C=C/C(C)(C)C
Product: C=C=C=C(C)/C=C/C(C)(C)C
Barrier: 297 ± 2 kJ/mol
Reaction energy: 38 ± 2 kJ/mol

Reactant: C=C(C#CC)/C=C/C(C)(C)C
Product: C#CC(C)(C)C.C=C=C=CC
Barrier: 330 ± 2 kJ/mol
Reaction energy: 218 ± 2 kJ/mol

Reactant: C=C(C#CC)/C=C/C(C)(C)C
Product: C#C/C=C/C(C)(C)C.C#CC
Barrier: 539 ± 2 kJ/mol
Reaction energy: 180 ± 2 kJ/mol

Reactant: C=C(/C=C/CCl)SC
Product: C=C/C=C(\CCl)SC
Barrier: 238 ± 2 kJ/mol
Reaction energy: 3 ± 2 kJ/mol

Reactant: C=C(/C=C/CCl)SC
Product: C=[S+][C-](C)/C=C/CCl
Barrier: 308 ± 9 kJ/mol
Reaction energy: 112 ± 2 kJ/mol

Reactant: C=C(/C=C/CCl)SC
Product: C=C(/[C-]=C/CCl)[SH+]C
Barrier: 350 ± 2 kJ/mol
Reaction energy: 347 ± 2 kJ/mol

Reactant: C=C(/C=C/C1CO1)S(C)(=O)=O
Product: C=C(/C=C/C1CO1)S(=C)(=O)O
Barrier: 270 ± 3 kJ/mol
Reaction energy: 199 ± 3 kJ/mol